Isomers by computed energy, kcal/mol (gas phase, electronic energies; best shapes found; machine-learned potential, ±0.5 kcal/mol)

| isomer | energy |
|---|---|
| N/C=C(O)/C=[NH+]\[S-] | 0 |
| NC1SNC=C1O | 1 |
| N/C=C(O)\C=[NH+]/[S-] | 10 |
| NC1=C(O)[CH-][NH2+]S1 | 55 |